[1,3] shift of a group, calculated reaction energy and barrier (gas phase, no zero-point energy; closed-shell steps only; machine-learned potential)

(reaction energy, barrier; kcal/mol)
C=C1C2=CN(CO2)C1CC>>C=C1[C@H](CC)[C@@]12C=NCO2  -64.0 ± 2.1  19.4 ± 2.1
C=C1OC(F)=CN1O>>OCc1ncc(F)o1  -56.3 ± 0.6  26.1 ± 2.1
O=C=C1CN1C=S>>O=C=C1CSC=N1  -44.8 ± 0.5  31.8 ± 0.5
C=CP1CN1SC>>CSN1CC=PC1  -12.8 ± 0.5  35.9 ± 2.1
C=C(Cl)C(Cl)=C=O>>C=C=C(Cl)C(=O)Cl  0.7 ± 0.5  36.5 ± 0.5
N=C=C(CCl)N(O)F>>N=C(O)/C(CCl)=N/F  -59.6 ± 0.6  42.4 ± 0.6
SC1=CCSCC1>>C=CC1(S)CCS1  18.8 ± 0.5  60.5 ± 2.1
CC(=O)C(F)SCN>>CC(=O)C(F)[NH2+]C[S-]  25.5 ± 0.6  62.5 ± 0.6
O=C=NC1(Br)CNC1=O>>O=C1N=C(Br)CNC1=O  -2.1 ± 0.6  66.2 ± 0.7
C#CC(O)(CN)CS>>NCC(=C=CO)CS  3.0 ± 0.6  72.7 ± 0.6